Ring opening, calculated (electronic energies, gas phase; machine-learned potential)

reaction energy, barrier in kJ/mol
OC[C@H]1N[C@H]1c1ccco1 → OC[CH-]/[NH+]=C/c1ccco1: +63 ± 3, 166 ± 3
C=C(C)C1(C)N=CN1C → C=C(C)/C(C)=N\C=N\C: -44 ± 3, 85 ± 3
C[C@H]1C=C[C@@H]1SS → C/C=C/C=C/SS: -47 ± 2, 122 ± 2
C=C(C)[C@H]1N[C@@H]1C(=O)O → C=C(C)/C=[NH+]/C=C(\[O-])O: +10 ± 3, 148 ± 3
COc1ccc([C@H]2N[C@@H]2CCO)cc1 → COc1ccc(/C=[NH+]/[CH-]CCO)cc1: +79 ± 4, 214 ± 4
C#C[C@H]1N[C@@H]1C(=O)O → C#C/C=[NH+]/C=C(\[O-])O: +12 ± 2, 206 ± 9
OB(O)[C@H]1N[C@H]1c1ccco1 → O[B-](O)=C/[NH+]=C/c1ccco1: +27 ± 3, 198 ± 9
C[C@H]1N[C@@H]1CF → C[CH-]/[NH+]=C/CF: +92 ± 2, 191 ± 2
CC[C@H]1N[C@H]1C1CC1 → CC[CH-]/[NH+]=C\C1CC1: +94 ± 2, 215 ± 3
CS(=O)(=O)[C@H]1N[C@H]1c1cccs1 → CS(=O)([O-])=C/[NH+]=C/c1cccs1: +32 ± 4, 145 ± 4
FC(F)[C@H]1N[C@H]1c1ccco1 → FC(F)[CH-]/[NH+]=C/c1ccco1: +52 ± 3, 155 ± 3
C[C@H]1C[C@]2(C=CO2)CS1 → CC1C/C(=C\C=O)CS1: -99 ± 3, 112 ± 3
C[C@H]1N[C@@H]1C(=O)O → C/C=[NH+]/C=C(\[O-])O: +39 ± 2, 176 ± 2
C=CC[C@H]1N[C@@H]1CO → C=CC/C=[NH+]/[CH-]CO: +105 ± 2, 224 ± 3
COC[C@H]1N[C@@H]1C=O → COC/C=[NH+]\C=C\[O-]: +44 ± 2, 179 ± 2